Easiest calculated reactions found for CC(=O)OC=C=O, by partner (electronic energies, gas phase; relative to separate molecules)

| partner | products | barrier (kcal/mol) | reaction energy (kcal/mol) |
|---|---|---|---|
| hydrogen chloride | CC1(Cl)OCC(=O)O1 | 6.0 ± 0.6 | -32.3 ± 0.6 |
| dimethylborane | CB(C)O/C=C/OC(C)=O | 9.9 ± 0.7 | -62.2 ± 0.7 |
| 2-methoxybutadiene | C=C[C@]1(OC)CC(=O)[C@@H]1OC(C)=O | 10.2 ± 0.5 | -27.7 ± 0.5 |
| acetic acid | CC(=O)OCC(=O)OC(C)=O | 10.2 ± 0.4 | -33.2 ± 0.4 |
| phosphaethene | CC(=O)OC1CPC1=O | 11.9 ± 0.7 | -44.0 ± 0.6 |
| hydrogen bromide | CC(=O)OCC(=O)Br | 16.5 ± 0.6 | -36.9 ± 0.6 |
| nitrone | CN1COC(C)(OC=C=O)O1 | 17.0 ± 0.8 | -5.2 ± 0.8 |
| 1-methoxybutadiene | CO[C@H]1C=CCC(=O)[C@@H]1OC(C)=O | 24.4 ± 0.5 | -52.5 ± 0.5 |
| 1,3-butadiene | CC(=O)OC1CC=CCC1=O | 25.8 ± 2.0 | -56.1 ± 0.4 |
| cyclopentadiene | CC(=O)O/C=C(/O)C1C=CC=C1 | 27.1 ± 0.5 | -23.7 ± 0.5 |
| methanol | CO/C(O)=C/OC(C)=O | 27.5 ± 0.4 | -20.7 ± 0.4 |
| ethanol | CCO/C(O)=C/OC(C)=O | 27.7 ± 0.4 | -20.8 ± 0.4 |
| water | CC1(O)OCC(=O)O1 | 27.7 ± 0.5 | -35.5 ± 0.3 |
| N,N-dimethylvinylamine | C=CC(OC(C)=O)C(=O)N(C)C | 34.7 ± 0.9 | -49.0 ± 0.8 |
| aniline | CC(=O)O[C@H]1C(=O)[C@H]2C=C[C@@H]1C=C2N | 36.2 ± 2.3 | -13.7 ± 1.0 |
| pyridine | CC(=O)O[C@H]1C(=O)[C@H]2C=C[C@@H]1N=C2 | 36.3 ± 0.9 | -16.7 ± 0.9 |